Calculated reaction energies (gas phase, no zero-point energy; products apart; closed-shell steps only; machine-learned potential, ±2 kJ/mol)

From FCO[C@]12N[C@H]1O2

| product | reaction energy (kJ/mol) | kind |
|---|---|---|
| N=CC(=O)OCF | -366 |  |
| N=C(C=O)OCF | -326 |  |

From N#CC(=O)C1=N[C@H]2N=C[C@@H]12

| product | reaction energy (kJ/mol) | kind |
|---|---|---|
| N#CC(=O)c1ccncn1 | -294 | ring opening |
| C#N.N#CC(=O)C1=CC=N1 | 115 | retro-[4+2] cycloaddition |
| C1=CN=C1.N#CC(=O)C#N | 176 | retro-[4+2] cycloaddition |
| N#CC(=O)[C@]12N=C1[C@H]2C=N | 142 |  |

From CC(CCl)CCCCl

| product | reaction energy (kJ/mol) | kind |
|---|---|---|
| C=C(C)CCCCl.Cl | 68 | loss of hydrogen chloride |
| C=CCC(C)CCl.Cl | 78 | loss of hydrogen chloride |
| C=C(C)CCl.CCCl | 91 |  |